Loss of hydrogen sulfide, calculated barrier (gas phase, electronic energies; closed-shell steps only)

barrier in eV
C/C(O)=C(\O)CS → C=C(O)C(C)=O.S: 1.49 ± 0.02
C=CSC(C)(O)S → C=CSC(C)=O.S: 1.70 ± 0.02
O/C=C1/NNCC1(O)S → O=C1CNN/C1=C/O.S: 2.02 ± 0.03
CC(C)OCC(N)S → CC(C)OCC=N.S: 2.03 ± 0.02
CC(=N)N(C)C(S)CS → CC(=N)N(C)/C=C/S.S: 2.19 ± 0.03
CC(Cl)=C=C(S)BO → C=C(Cl)C#CBO.S: 2.56 ± 0.09
CCC(C)(S)SNO → C/C=C(\C)SNO.S: 2.67 ± 0.03
CCC(C)(S)SNO → C=C(CC)SNO.S: 2.76 ± 0.02
CC(C)C(S)C(C)C → CC(C)=CC(C)C.S: 2.88 ± 0.03
CC[SiH](C)S → C=[SiH]CC.S: 3.42 ± 0.02
CC[SiH](C)S → C/C=[SiH]/C.S: 3.43 ± 0.02
CC[SiH](C)S → C[SiH]1CC1.S: 3.49 ± 0.02